Calculated reaction path (gas phase, electronic energies; ±0.6 kcal/mol)

C#CCC(O)CC#N → C=C=C.N#CCC=O

15
reactant, positions in Å
C 0.74 -0.17 -0.67
C 1.01 -0.70 0.74
O 0.36 -1.23 -1.51
C -0.30 0.95 -0.68
C -1.61 0.45 -0.25
C -2.65 -0.04 0.10
C 1.56 0.33 1.61
N 1.99 1.19 2.26
H 1.67 0.22 -1.08
H 1.72 -1.53 0.67
H 0.08 -1.08 1.18
H -0.56 -1.45 -1.31
H -0.38 1.35 -1.69
H 0.02 1.76 -0.02
H -3.59 -0.43 0.40

15
transition state, 46.6 kcal/mol above the reactant
C 0.57 -0.42 -0.62
C 1.29 -0.70 0.70
O -0.11 -1.40 -1.10
C -0.56 1.18 -0.08
C -1.76 0.56 -0.27
C -2.42 -0.45 -0.64
C 2.09 0.43 1.15
N 2.70 1.36 1.47
H 1.13 0.19 -1.33
H 1.94 -1.56 0.54
H 0.56 -0.98 1.46
H -1.41 -1.14 -0.93
H -0.26 1.94 -0.78
H -0.24 1.36 0.94
H -3.43 -0.78 -0.75

15
product, 15.1 kcal/mol relative to the reactant
C 1.06 -0.88 -0.96
C 1.30 -1.00 0.54
O 0.46 -1.73 -1.56
C -0.85 1.78 -0.00
C -1.58 0.71 -0.15
C -2.30 -0.37 -0.31
C 2.03 0.15 1.08
N 2.60 1.07 1.47
H 1.46 0.01 -1.46
H 1.86 -1.91 0.73
H 0.33 -1.09 1.03
H -1.90 -1.23 -0.82
H -0.85 2.56 -0.75
H -0.23 1.93 0.88
H -3.32 -0.41 0.06

Changing bonds at start, saddle and product (Å; atoms numbered as listed): C1-C4 1.53, 2.03, 3.41; O3-H12 0.96, 1.34, 2.52; C6-H12 2.89, 1.26, 1.08